Calculated reaction path (gas phase, no zero-point energy; ±3 kJ/mol)

CC#CC/C(=N/O)C(=O)O → CC#CCC1=NOC1(O)O

17
reactant, positions in Å
C -0.24 -0.06 -1.47
C 1.01 0.51 -0.86
N -0.08 -1.03 -2.31
O -1.17 -1.61 -2.88
C -1.57 0.48 -1.10
O -2.63 0.02 -1.47
O -1.49 1.56 -0.33
C 1.12 0.17 0.56
C 1.20 -0.14 1.72
C 1.31 -0.51 3.13
H 1.02 1.59 -0.98
H 1.85 0.10 -1.41
H -1.97 -1.19 -2.51
H -2.39 1.84 -0.14
H 2.31 -0.88 3.35
H 1.11 0.34 3.78
H 0.60 -1.30 3.38

17
transition state, 219 kJ/mol above the reactant
C -0.02 0.10 -1.56
C 1.16 0.59 -0.78
N 0.00 -0.79 -2.51
O -1.21 -0.80 -3.05
C -1.41 0.50 -1.32
O -2.39 -0.28 -0.89
O -1.64 1.76 -1.09
C 1.16 0.13 0.62
C 1.16 -0.29 1.75
C 1.19 -0.82 3.11
H 1.18 1.69 -0.80
H 2.05 0.24 -1.29
H -2.27 -1.13 -1.35
H -2.55 1.87 -0.79
H 2.17 -1.23 3.33
H 0.98 -0.04 3.83
H 0.45 -1.61 3.23

17
product, 111 kJ/mol relative to the reactant
C 0.14 0.22 -1.54
C 1.31 0.60 -0.71
N 0.11 -0.40 -2.66
O -1.35 -0.31 -2.77
C -1.36 0.41 -1.50
O -2.15 -0.24 -0.58
O -1.74 1.71 -1.58
C 1.22 0.05 0.65
C 1.12 -0.40 1.76
C 0.99 -0.95 3.11
H 1.37 1.69 -0.66
H 2.21 0.24 -1.21
H -2.04 -1.18 -0.73
H -2.70 1.74 -1.50
H 1.93 -1.41 3.42
H 0.74 -0.16 3.82
H 0.21 -1.70 3.14

Changing bonds at start, saddle and product (Å; atoms numbered as listed): O4-H13 0.98, 2.03, 2.33; O4-C5 2.77, 2.17, 1.47; O6-H13 1.72, 0.97, 0.96